Isomers, calculated energies in kcal/mol (gas phase, no zero-point energy; best shapes found; machine-learned potential)

| isomer | energy |
|---|---|
| C=C=C(C=O)CC | 0.0 |
| C=C1OC=C1CC | 16.1 ± 0.3 |
| CC[C@@]12C[C@@]13O[C@H]23 | 64.2 ± 0.3 |

| isomer | energy |
|---|---|
| C=CCCC(C=C)c1ccncc1 | 0.0 |
| C=CCCC1(c2ccncc2)CC1 | 4.2 ± 0.9 |
| C=C[C@@H]1CC=CC[C@H]2C=NC=C[C@H]12 | 16.5 ± 0.9 |